Calculated barriers for different R in [R]C=C=C with hydrogen bromide (addition) (gas phase, no zero-point energy; relative to separate molecules; lowest routes found; machine-learned potential, ±0.02 eV)

R = methoxy: Br.C=C=COC → CO/C=C(/C)Br

barrier, reaction energy (eV)
- ethyl  1.26  -1.47
- methoxy  1.70  -1.47
- methylthio  1.45  -1.45
- 2-furyl  1.47  -1.48
- oxiranyl  1.37  -1.47
- carboxy  1.85  -1.35